Loss of methane, calculated (electronic energies, gas phase; products apart; closed-shell steps only)

(barrier, reaction energy; kJ/mol)
CC1N=CCN=C1F>>C.Fc1cnccn1  283 ± 2  -9 ± 2
C=C(OC=S)C(C)O>>C.C=C(C=O)OC=S  380 ± 3  62 ± 2
CC/N=C(\C(C)=O)C(C)Br>>C.C/C=N/C(=C=O)C(C)Br  348 ± 3  103 ± 3
C=CS[C@@](N)(OC)[C@H](C)O>>C.C=CSC(N)(C=O)OC  400 ± 9  67 ± 3
CSC(C)(C)C(C)C>>C.CSC(C)=C(C)C  485 ± 2  74 ± 2
CSC(N)=C(SC)SC>>C.CSC(=N)C(=S)SC  250 ± 3  28 ± 3
CC(=N)CC(C)C>>C.CC(C)CC#N  419 ± 2  10 ± 2
C=NC/C(CC)=N/C>>C.C=NCC(=C)N=C  344 ± 2  89 ± 2
CC(=O)C(C)(C)CS>>C.CC1(C)CSC1=O  320 ± 3  20 ± 2
CCSC(C)CBC(C)C>>C.C=CBCC(C)SCC  352 ± 9  71 ± 3
CCO[Si](C)(C)N>>C.CCO[Si](C)=N  323 ± 2  199 ± 2
C/C=C(\C)C(C)(NC)OC[SiH3]>>C.C/C=C(C)/C(=N\C)OC[SiH3]  371 ± 3  26 ± 3